Loss of hydrogen bromide, calculated barrier and reaction energy (gas phase, no zero-point energy; products apart; closed-shell steps only; ±0.6 kcal/mol)

barrier, reaction energy in kcal/mol
C/C=C/NC(C)Br>>Br.C=CN/C=C/C  27.0  23.3
C[C@H]1CN=C(Cl)[C@@H](Br)N1N>>Br.CC1C=NC(Cl)=CN1N  31.1  22.8
O=C1CCC(S)(C(=S)Br)O1>>Br.O=C1CCC2(O1)SC2=S  41.8  16.3
CC1C/C(=C(/O)Br)CO1>>Br.CC1CC(=C=O)CO1  43.5  14.3
F[C@H]1CC[C@](Cl)(Br)C1>>Br.FC1C=C(Cl)CC1  45.8  16.5
C#C/C(=N\C)C(C)(C)Br>>Br.C#C/C(=N\C)C(=C)C  48.6  19.1
CC[C@H](Br)[C@@H](C)CN>>Br.C/C=C/C(C)CN  49.6  20.1
Br[C@H]1NN=C1[C@@H]1CO1>>Br.C1=NN=C1C1CO1  55.6  42.9
C[Si](C)(C)O/C=C/Br>>Br.C#CO[Si](C)(C)C  77.9  35.8
CCC[SiH2][BH2-][SH+]/C=C(/Br)C=N>>Br.CCC[SiH2][BH2-][SH+]C#CC=N  83.2  39.6